Computed reactions, easiest found (gas phase, electronic energies; products apart, ions in contact; machine-learned potential, ±0.6 kcal/mol)

**CC1=C(CC=O)C(=O)OC1F**
→ C=C1C(=O)O[C@@H](F)[C@@H]1C.[C-]#[O+]: barrier 50.4 kcal/mol   energy change +4.8 kcal/mol  (loss of carbon monoxide)
→ CC(C(=O)F)C(=C=O)CC=O: barrier 62.2 kcal/mol   energy change +16.2 kcal/mol
→ CC1=C(/C=C/O)C(=O)OC1F: barrier 67.8 kcal/mol   energy change +3.2 kcal/mol  ([1,3] hydrogen shift)
→ C=C1C(=C)C(F)OC1=O.C=O: barrier 70.4 kcal/mol   energy change +36.7 kcal/mol  (loss of formaldehyde)
→ C[C@@]12OC=C[C@@H]1C(=O)O[C@@H]2F: barrier 80.8 kcal/mol   energy change +2.3 kcal/mol

**CCC(/C=C\Cl)SC**
→ C=S.CC/C=C\CCl: barrier 46.7 kcal/mol   energy change +26.8 kcal/mol

**NC(N)(S)CCCCl**
→ N=C(N)CCCCl.S: barrier 26.7 kcal/mol   energy change +5.8 kcal/mol  (loss of hydrogen sulfide)
→ NC([NH3+])([S-])CCCCl: barrier 30.7 kcal/mol   energy change +16.4 kcal/mol  ([1,3] hydrogen shift)
→ NC1(S)CCC[NH2+]1.[Cl-]: barrier 58.0 kcal/mol   energy change -7.2 kcal/mol  (loss of chloride)
→ C=CCC(N)(N)S.Cl: barrier 62.8 kcal/mol   energy change +19.0 kcal/mol  (loss of hydrogen chloride)
→ NC(N)(CS)CCCl: barrier 74.8 kcal/mol   energy change +0.6 kcal/mol